Calculated reactions, lowest barriers found (electronic energies, gas phase; reactants and products apart; closed-shell steps only; from a machine-learned potential)

reaction, barrier, reaction energy (kJ/mol)
COCN[SiH](C)O >> C=N.CO[SiH](C)O  161 ± 2  37 ± 2
COCN[SiH](C)O >> C=N[SiH](C)O.CO  250 ± 2  101 ± 2
COCN[SiH](C)O >> C.COCN[SiH]=O  278 ± 2  156 ± 2
COCN[SiH](C)O >> CO.[CH2-]/[NH+]=[Si](/C)O  297 ± 2  262 ± 2
COCN[SiH](C)O >> C.COC/N=[SiH]\O  330 ± 2  204 ± 2
COCN[SiH](C)O >> C[Si]1(O)COCN1.[H][H]  330 ± 2  76 ± 2
C=C=NC(C)/C(N)=C\[SiH3] >> C/C=C(/N)C([SiH3])CC#N  123 ± 3  -97 ± 3
C=C=NC(C)/C(N)=C\[SiH3] >> C=C/C(N)=C\[SiH3].CC#N  157 ± 3  -30 ± 3
C=C=NC(C)/C(N)=C\[SiH3] >> C=C=NC(C)C(=N)C[SiH3]  272 ± 3  3 ± 3
C=C(C)C(C=S)NN >> C=C(C)/C(=C/S)NN  168 ± 2  -23 ± 2
C=C(C)C(C=S)NN >> C=C(C)C(CS)N=N  168 ± 2  -24 ± 2
C=C(C)C(C=S)NN >> C=C(C)C(C[S-])N=[NH2+]  225 ± 2  149 ± 9
C=C(C)C(C=S)NN >> C=C1CSCC1NN  251 ± 9  -60 ± 2
C=C(C)C1(CN)CC1 >> C=CC(CN)=C(C)C  281 ± 9  -26 ± 2
C=C(C)C1(CN)CC1 >> C=C(C)/C(=C\N)CC  312 ± 9  -53 ± 2
C=C(C)C1(CN)CC1 >> CC1(C)NCC12CC2  319 ± 2  35 ± 2
NC1ONCC1=C=O >> NC(=O)C1=CONC1  143 ± 2  -91 ± 2
NC1ONCC1=C=O >> N=CC(=C=O)CNO  235 ± 2  21 ± 2
NC1ONCC1=C=O >> N=CONCC#CO  240 ± 2  155 ± 2
NC1ONCC1=C=O >> N=CONCC=C=O  280 ± 3  24 ± 2
C#CC(Br)=C=C.C=C(O)C(C)=S >> C#CC1(Br)CC(O)=C(C)SC1=C  61 ± 4  -198 ± 4
C#CC(Br)=C=C.C=C(O)C(C)=S >> C=C=C(Br)C(=C)OC(=C)C(C)=S  210 ± 4  -110 ± 4